Calculated start, saddle point and product (electronic energies, gas phase; from a machine-learned potential, ±3 kJ/mol)

CC(=O)C/C=C/CBr → Br.C=C/C=C/C(C)=O (loss of hydrogen bromide)

Reactant (Å):
C 0.59 0.48 0.36
C 1.42 -0.22 1.14
C 2.85 0.13 1.31
Br 3.21 0.68 3.16
C -0.84 0.14 0.16
C -1.26 0.12 -1.30
C -2.58 -0.55 -1.60
O -0.58 0.61 -2.17
H 0.97 1.34 -0.18
H 1.05 -1.09 1.68
H 3.14 0.97 0.69
H 3.51 -0.71 1.14
H -1.10 -0.81 0.62
H -1.48 0.89 0.64
H -3.34 -0.25 -0.87
H -2.45 -1.63 -1.52
H -2.90 -0.30 -2.61

Transition state (Å), 211 kJ/mol above it:
C 0.98 -0.49 -0.38
C 1.77 -1.15 0.56
C 2.73 -0.33 1.08
Br 0.88 1.33 2.43
C -0.40 -0.29 -0.10
C -1.21 0.48 -1.11
C -2.70 0.40 -0.97
O -0.66 1.13 -1.97
H 1.44 0.22 -1.05
H 1.34 -1.94 1.17
H 3.11 0.50 0.51
H 3.17 -0.52 2.05
H -0.92 -1.09 0.42
H -0.14 0.46 0.81
H -2.99 0.65 0.05
H -3.02 -0.62 -1.16
H -3.18 1.07 -1.68

Product (Å), at +52 kJ/mol:
C 0.92 -0.23 -0.19
C 1.78 -0.99 0.69
C 3.12 -0.85 0.69
Br -0.28 2.00 2.86
C -0.42 -0.33 -0.20
C -1.25 0.48 -1.13
C -2.73 0.28 -1.05
O -0.74 1.26 -1.92
H 1.38 0.46 -0.89
H 1.31 -1.67 1.39
H 3.60 -0.17 0.00
H 3.74 -1.42 1.36
H -0.93 -1.00 0.48
H -0.01 1.31 1.64
H -3.08 0.54 -0.05
H -2.97 -0.77 -1.21
H -3.23 0.89 -1.80

Changing bonds at start, saddle and product (Å; atoms numbered as listed): C3–Br4 1.96, 2.83, 4.94; C5–H14 1.10, 1.21, 2.50; Br4–H14 5.33, 2.10, 1.42


C=CONCCCP → CC=O.N=CCCP (loss of acetaldehyde)

Reactant (Å):
C 0.52 3.68 0.99
C 0.47 2.49 1.58
O 1.01 1.38 1.00
N 0.57 0.20 1.69
C -0.36 -0.50 0.81
C 0.20 -0.94 -0.54
C -0.86 -1.63 -1.39
P -0.15 -2.19 -3.00
H 0.97 3.80 0.01
H 0.12 4.54 1.50
H 0.02 2.31 2.55
H 1.42 -0.34 1.75
H -1.23 0.15 0.67
H -0.70 -1.37 1.37
H 0.59 -0.06 -1.06
H 1.04 -1.61 -0.37
H -1.30 -2.47 -0.84
H -1.66 -0.93 -1.61
H -1.25 -2.97 -3.43
H 0.56 -3.31 -2.50

Transition state (Å), 122 kJ/mol above it:
C -0.28 2.39 0.71
C 0.42 2.24 1.89
O 1.50 1.58 1.94
N 0.94 -0.37 1.93
C -0.01 -0.45 0.93
C 0.43 -0.84 -0.47
C -0.75 -1.10 -1.40
P -0.17 -1.44 -3.13
H 0.22 2.19 -0.23
H -1.22 2.91 0.69
H -0.04 2.57 2.83
H 1.87 -0.43 1.54
H -0.47 0.63 0.85
H -0.89 -1.00 1.29
H 1.06 -0.05 -0.88
H 1.05 -1.74 -0.41
H -1.35 -1.93 -1.01
H -1.40 -0.22 -1.44
H -1.35 -2.06 -3.61
H 0.46 -2.68 -2.85

Product (Å), at -150 kJ/mol:
C -1.39 2.71 0.06
C -0.13 2.34 0.78
O 0.84 1.87 0.23
N 0.45 -0.42 2.37
C 0.25 -1.31 1.49
C 0.96 -1.47 0.18
C 0.01 -1.28 -1.00
P 0.91 -1.49 -2.60
H -1.31 2.49 -1.00
H -1.60 3.77 0.21
H -0.12 2.51 1.87
H 1.21 0.19 2.06
H -2.22 2.15 0.50
H -0.55 -2.03 1.69
H 1.78 -0.75 0.12
H 1.40 -2.48 0.14
H -0.84 -1.96 -0.92
H -0.38 -0.26 -0.98
H -0.22 -1.47 -3.45
H 0.97 -2.90 -2.58

Changing bonds at start, saddle and product (Å; atoms numbered as listed): O3–N4 1.44, 2.03, 3.15; C5–H13 1.09, 1.18, 4.37; C1–H13 3.95, 1.77, 1.09


CC1=NC[C@H](ON)[C@]1(O)Cl → CC1=NCC(ON)C1=O.Cl (loss of hydrogen chloride)

Reactant (Å):
C 1.22 1.18 -2.27
C 0.52 0.87 -1.00
N -0.15 1.73 -0.33
C -0.66 1.08 0.89
C -0.58 -0.42 0.62
O -0.36 -1.25 1.73
N -1.56 -1.24 2.52
C 0.57 -0.51 -0.38
O 0.39 -1.58 -1.25
Cl 2.17 -0.65 0.46
H 1.05 2.22 -2.54
H 2.29 1.00 -2.16
H 0.85 0.54 -3.08
H -1.67 1.42 1.11
H -0.01 1.35 1.73
H -1.47 -0.75 0.08
H -1.85 -2.21 2.54
H -1.22 -1.02 3.45
H 1.18 -1.66 -1.80

Transition state (Å), 135 kJ/mol above it:
C 1.17 1.16 -2.29
C 0.49 0.84 -1.01
N -0.12 1.71 -0.27
C -0.63 1.07 0.93
C -0.78 -0.41 0.56
O -0.60 -1.38 1.55
N -1.75 -1.33 2.40
C 0.27 -0.52 -0.49
O 0.68 -1.63 -0.95
Cl 2.89 -0.41 0.00
H 0.91 2.18 -2.57
H 2.24 1.07 -2.16
H 0.85 0.47 -3.07
H -1.56 1.54 1.25
H 0.11 1.17 1.72
H -1.75 -0.54 0.06
H -2.06 -2.30 2.44
H -1.36 -1.13 3.32
H 1.68 -1.46 -1.10

Product (Å), at +7 kJ/mol:
C 1.57 1.32 -1.64
C 0.45 0.92 -0.76
N -0.40 1.73 -0.25
C -1.38 1.01 0.58
C -1.02 -0.48 0.56
O -0.56 -0.99 1.79
N -1.69 -1.05 2.68
C 0.19 -0.50 -0.38
O 0.81 -1.48 -0.73
Cl 3.43 -1.83 -2.52
H 1.58 2.40 -1.76
H 2.52 0.99 -1.22
H 1.47 0.84 -2.62
H -2.38 1.20 0.18
H -1.35 1.40 1.59
H -1.81 -1.11 0.16
H -1.74 -2.03 2.94
H -1.37 -0.56 3.51
H 2.37 -1.71 -1.80

Changing bonds at start, saddle and product (Å; atoms numbered as listed): C8–Cl10 1.81, 2.66, 4.11; O9–H19 0.96, 1.03, 1.91; Cl10–H19 2.66, 1.94, 1.29